Computed activation energies (electronic energies, gas phase; closed-shell steps only; machine-learned potential)

Reactant: CC1CC(=S)N1
Product: C=C([S-])/[NH+]=C/C
Barrier: 200 ± 2 kJ/mol

Reactant: CC1CC(=S)N1
Product: CC1CC(S)=N1
Barrier: 200 ± 2 kJ/mol

Reactant: CC1CC(=S)N1
Product: C=CC.N=C=S
Barrier: 203 ± 2 kJ/mol

Reactant: CC1CC(=S)N1
Product: CC1C=C(S)N1
Barrier: 304 ± 2 kJ/mol

* * *

Reactant: C#CCNC(N)=O
Product: C#CCNC(=N)O
Barrier: 200 ± 2 kJ/mol

Reactant: C#CCNC(N)=O
Product: C#CC/N=C(\N)O
Barrier: 200 ± 2 kJ/mol

Reactant: C#CCNC(N)=O
Product: C#CC[NH2+]C(=N)[O-]
Barrier: 209 ± 2 kJ/mol

Reactant: C#CCNC(N)=O
Product: C#CCN=C=O.N
Barrier: 210 ± 2 kJ/mol

Reactant: C#CCNC(N)=O
Product: C=C=COC(=N)N
Barrier: 216 ± 2 kJ/mol

Reactant: C#CCNC(N)=O
Product: C#CCN.N=C=O
Barrier: 219 ± 2 kJ/mol

Reactant: C#CCNC(N)=O
Product: C=C1CNC(=N)O1
Barrier: 343 ± 2 kJ/mol

Reactant: C#CCNC(N)=O
Product: NC1=NCC=CO1
Barrier: 394 ± 2 kJ/mol

* * *

Reactant: CCC(=O)CC(C)(Cl)C=S
Product: CCC1=C[C@](C)(Cl)[C@@H](S)O1
Barrier: 139 ± 3 kJ/mol

Reactant: CCC(=O)CC(C)(Cl)C=S
Product: CCC(=O)/C=C(\C)C=S.Cl
Barrier: 214 ± 3 kJ/mol

Reactant: CCC(=O)CC(C)(Cl)C=S
Product: C=C(C=S)CC(=O)CC.Cl
Barrier: 231 ± 3 kJ/mol

Reactant: CCC(=O)CC(C)(Cl)C=S
Product: CCC1=CC(C)(Cl)CSO1
Barrier: 257 ± 3 kJ/mol

Reactant: CCC(=O)CC(C)(Cl)C=S
Product: CCC(=O)CC(C)=C=S.Cl
Barrier: 271 ± 3 kJ/mol

Reactant: CCC(=O)CC(C)(Cl)C=S
Product: C=C(O)CC.CC(Cl)=C=S
Barrier: 311 ± 3 kJ/mol

Reactant: CCC(=O)CC(C)(Cl)C=S
Product: C/C=C(\O)CC(C)(Cl)C=S
Barrier: 311 ± 3 kJ/mol

* * *

Reactant: O/C=C\ONC[SiH3]
Product: O=CC(O)CN[SiH3]
Barrier: 107 ± 9 kJ/mol

Reactant: O/C=C\ONC[SiH3]
Product: C=N.O/C=C\O[SiH3]
Barrier: 149 ± 2 kJ/mol

* * *

Reactant: N[C@H]1[C@@H](F)[C@]1(O)[C@@H](O)F
Product: N[C@@H](F)/C=C(\O)[C@@H](O)F
Barrier: 158 ± 3 kJ/mol

Reactant: N[C@H]1[C@@H](F)[C@]1(O)[C@@H](O)F
Product: F.N[C@H]1[C@@H](F)[C@]1(O)C=O
Barrier: 186 ± 3 kJ/mol

Reactant: N[C@H]1[C@@H](F)[C@]1(O)[C@@H](O)F
Product: NC/C(F)=C(\O)C(O)F
Barrier: 262 ± 3 kJ/mol

Reactant: N[C@H]1[C@@H](F)[C@]1(O)[C@@H](O)F
Product: N[C@@H]1[C@H](O)[C@@H]1F.O=CF
Barrier: 390 ± 3 kJ/mol

* * *

Reactant: CC1CCCS/C1=C(/F)Cl
Product: C=CC[C@H](C)C(=S)[C@H](F)Cl
Barrier: 253 ± 3 kJ/mol

Reactant: CC1CCCS/C1=C(/F)Cl
Product: C=CC[C@H](C)C(=S)[C@@H](F)Cl
Barrier: 261 ± 3 kJ/mol

Reactant: CC1CCCS/C1=C(/F)Cl
Product: C=CCC(C)/C(S)=C(\F)Cl
Barrier: 329 ± 9 kJ/mol

Reactant: CC1CCCS/C1=C(/F)Cl
Product: C[C@H]1[C@@H]2CCS[C@]12[C@@H](F)Cl
Barrier: 368 ± 9 kJ/mol

Reactant: CC1CCCS/C1=C(/F)Cl
Product: CC(=C=C(F)Cl)CCCS
Barrier: 378 ± 9 kJ/mol

* * *

Reactant: CCC(C=N)/C(Cl)=N/C
Product: C#N.CC/C=C(\Cl)NC
Barrier: 155 ± 3 kJ/mol

Reactant: CCC(C=N)/C(Cl)=N/C
Product: C=C.CN/C(Cl)=C/C=N
Barrier: 242 ± 3 kJ/mol

Reactant: CCC(C=N)/C(Cl)=N/C
Product: C=N[C@]1(Cl)[C@H](N)[C@H]1CC
Barrier: 246 ± 3 kJ/mol

Reactant: CCC(C=N)/C(Cl)=N/C
Product: CCC1C=N/C1=N\C.Cl
Barrier: 251 ± 3 kJ/mol

Reactant: CCC(C=N)/C(Cl)=N/C
Product: C#N.CCC/C(Cl)=N/C
Barrier: 403 ± 3 kJ/mol

* * *

Reactant: CC(S)CC#CCBr
Product: C=C=CCBr.CC=S
Barrier: 196 ± 2 kJ/mol

Reactant: CC(S)CC#CCBr
Product: Br.C=C=C=CC(C)S
Barrier: 233 ± 2 kJ/mol

Reactant: CC(S)CC#CCBr
Product: C=C=CCBr.C=CS
Barrier: 257 ± 2 kJ/mol

Reactant: CC(S)CC#CCBr
Product: CC1C/C(=C\CBr)S1
Barrier: 292 ± 3 kJ/mol

* * *

Reactant: C=C(CC)N(CC)SCC
Product: CC/N=C(\C)CC.CC=S
Barrier: 200 ± 3 kJ/mol

Reactant: C=C(CC)N(CC)SCC
Product: C=C.CCS/N=C(/C)CC
Barrier: 227 ± 3 kJ/mol

Reactant: C=C(CC)N(CC)SCC
Product: C=C.C=C(CC)N(S)CC
Barrier: 244 ± 4 kJ/mol

Reactant: C=C(CC)N(CC)SCC
Product: C=C(CC)NCC.CC=S
Barrier: 246 ± 3 kJ/mol

Reactant: C=C(CC)N(CC)SCC
Product: C=C.C=C(CC)NSCC
Barrier: 333 ± 3 kJ/mol

* * *

Reactant: C=N[C@]1(C)CCC[Si@@H](C)O1
Product: C=NC(=C)CCC[SiH](C)O
Barrier: 234 ± 3 kJ/mol

Reactant: C=N[C@]1(C)CCC[Si@@H](C)O1
Product: C=N.CC1=CCC[SiH](C)O1
Barrier: 278 ± 3 kJ/mol

Reactant: C=N[C@]1(C)CCC[Si@@H](C)O1
Product: C[C@]12CCC[Si@](C)(CN1)O2
Barrier: 394 ± 3 kJ/mol

Reactant: C=N[C@]1(C)CCC[Si@@H](C)O1
Product: C[Si@@H]1C[C@H]2CN[C@](C)(C2)O1
Barrier: 402 ± 3 kJ/mol

Reactant: C=N[C@]1(C)CCC[Si@@H](C)O1
Product: C[Si@H]1O[C@@]2(C)CC[C@@H]1CN2
Barrier: 437 ± 3 kJ/mol

* * *

Reactant: NC(=O)NCCl
Product: C=NC(N)=O.Cl
Barrier: 137 ± 2 kJ/mol

Reactant: NC(=O)NCCl
Product: N/C(O)=N\CCl
Barrier: 187 ± 2 kJ/mol

Reactant: NC(=O)NCCl
Product: N=C(O)NCCl
Barrier: 201 ± 2 kJ/mol

Reactant: NC(=O)NCCl
Product: [NH3+]/C([O-])=N/CCl
Barrier: 212 ± 2 kJ/mol

Reactant: NC(=O)NCCl
Product: N=C=O.NCCl
Barrier: 228 ± 2 kJ/mol

Reactant: NC(=O)NCCl
Product: Cl.O=C1NCN1
Barrier: 263 ± 2 kJ/mol

* * *

Reactant: O=C(NCCO)Nc1ccc(F)cc1
Product: [O-]/C(=N\c1ccc(F)cc1)[NH2+]CCO
Barrier: 198 ± 4 kJ/mol

Reactant: O=C(NCCO)Nc1ccc(F)cc1
Product: Nc1ccc(F)cc1.O=C=NCCO
Barrier: 218 ± 4 kJ/mol